Isomers by computed energy, kcal/mol (gas phase, electronic energies; best shapes found; ±0.6 kcal/mol)

isomer,energy
N#CN1CNC(S)C1=O,0.0
N#CN1CN[C@@H]2S[C@@]21O,19.4
N#CNCNC1SC1=O,22.7
N#CN1C[NH2+]C([S-])C1=O,26.1

isomer,energy
C[C@@H]1C(C(=O)O)=C1[C@@H](C)N,0.0
C=CC(=C=C(O)O)C(C)N,12.5
CC1=C(C(C)N)C1=C(O)O,33.3